Partners for [SiH3]C1=CC1: lowest calculated barriers found (gas phase, electronic energies; reactants and products apart; closed-shell steps only; machine-learned potential)

barrier and reaction energy in kcal/mol
hydroxylamine → NO[SiH2]C1=CC1.[H][H]   37.8 ± 0.4   -16.7 ± 0.4
pyrrole → [SiH3][C@]12C[C@H]1[C@@H]1C=C[C@H]2N1   14.8 ± 0.6   -22.8 ± 0.6
ozone → [SiH3][C@]12C[C@H]1OOO2   -1.9 ± 0.5   -71.8 ± 0.5
hydrazine → C1=CC1.NN[SiH3]   41.1 ± 0.4   -4.0 ± 0.4
water → O[SiH2]C1=CC1.[H][H]   38.8 ± 0.4   -17.4 ± 0.3
phosphaethene → CPC1CC1=[SiH2]   14.5 ± 2.0   -27.4 ± 0.4
ethanol → CCO[C@H]1C[C@@H]1[SiH3]   37.9 ± 0.5   -37.6 ± 0.5